Computed reactions and their energies (electronic energies, gas phase; reactants and products apart; closed-shell steps only; machine-learned potential)

reaction, reaction energy (kcal/mol)
C=CC(=C)C.FC(F)(F)CS >> CC(C)=CCSCC(F)(F)F  -23.1 ± 0.8
C=CC(=C)C.FC(F)(F)CS >> C/C=C(/C)CSCC(F)(F)F  -20.9 ± 0.8
C=CC(=C)C.FC(F)(F)CS >> C=CC(C)(C)C(S)C(F)(F)F  -14.9 ± 0.8
C=CC(=C)C.FC(F)(F)CS >> C=CC(C)CSCC(F)(F)F  -17.1 ± 0.8
C=CC(=C)C.FC(F)(F)CS >> C=C(C)CCC(S)C(F)(F)F  -20.7 ± 0.8
CS.CS >> C.CSS  -8.6 ± 0.3
CC(=O)CCS.CS >> CSC(C)(O)CCS  -10.5 ± 0.6
CC(=O)CCS.CS >> CCS.CSC(C)=O  -6.8 ± 0.6
CC(=O)CCS.CS >> CSOC(C)CCS  +8.5 ± 0.6
C=CCS.CS >> CSC(C)CS  -24.8 ± 0.4
C=CCS.CS >> CSCCCS  -23.0 ± 0.4
CS.[SiH3]CS >> CS[SiH2]CS.[H][H]  -10.8 ± 0.3
CS.[SiH3]CS >> CS.CS[SiH3]  -14.5 ± 0.3
CS.[SiH3]CS >> SC[SiH2]CS.[H][H]  +3.4 ± 0.3
CS.N#CCS >> CSC(=N)CS  -13.8 ± 0.4
CS.N#CCS >> C[SH+]C(=N)C[S-]  +50.8 ± 0.4
CS.N#CCS >> CSN[C]CS  +38.6 ± 0.4
CS.N#CCS >> C/N=C(\S)CS  -8.5 ± 0.4
CS.SCC1CCC1 >> CCCC(CS)SC  -27.7 ± 0.6
CS.SCC1CCC1 >> CCC(CS)CSC  -26.0 ± 0.6
CS.SCS >> S.[CH2-][SH+]SC  +41.9 ± 0.4
CS.OCCS >> CCO.CSS  -4.0 ± 0.4
CS.SCc1cccs1 >> CS[C@H]1C=C[C@H](CS)S1  -3.4 ± 0.6
CS.SCc1cccs1 >> CSC1C=C(CS)SC1  -4.5 ± 0.6
CS.SCc1cccs1 >> CS[C@H]1C=CS[C@@H]1CS  -4.0 ± 0.6
CS.SCc1cccs1 >> CSC1CC=C(CS)S1  -4.6 ± 0.6
COC(=O)CS.CS >> COC(O)(CS)SC  +1.9 ± 0.6
COC(=O)CS.CS >> COC(O)(CS)CS  -1.8 ± 0.6
COC(=O)CS.CS >> COC(CS)OSC  +19.0 ± 0.6
CO.FC(F)(F)CS >> CSCC(F)(F)F.O  -13.8 ± 0.6
CO.FC(F)(F)CS >> COSCC(F)(F)F.[H][H]  +28.6 ± 0.6